Isomers by computed energy, kcal/mol (gas phase, no zero-point energy; best shapes found; machine-learned potential, ±0.6 kcal/mol)

COBC(C)(S)N=N < CO[BH-]1SC1(C)[NH+]=N < COBC(C)([S-])[NH+]=N
0, 13, 26

CC(C)(C)C(=N)CF < CC(C)(C)/C(N)=C\F < CC(C)(C)C1(F)CN1
0, 8, 12

CC1NCC(=N)[SiH2]O1 < CC(=O)NC/C=N/[SiH3] < CC(=O)NCC(=N)[SiH3] < CC1=NCC(N)([SiH3])O1 < CC1(O)N=C([SiH3])CN1 < CC1(O)NCC(=N)[SiH2]1 < C=C(O)NCC(=N)[SiH3]
0, 4, 16, 19, 24, 31, 42

CC(=O)C(=N)CC1CCC1 < N=C(CC1CCC1)C1CO1 < N/C(CC1CCC1)=C1\CO1
0, 28, 43

C=N[C@]1(C#N)C[C@H](O)NO1 < C=C(O)NO/C(C#N)=N/C < CN1O[C@H]2C[C@]1(C#N)ON2 < C=NOC1CC(=C=N)ON1
0, 7, 33, 61

COC(=N)CNC(C)=O < COC1(N)CN=C(C)O1 < COC1=NC(C)(O)NC1 < CO/C(CN)=N/C(C)=O < COC(=N)C/N=C(\C)O < C=C(O)NCC(=N)OC < COC1=CNC(C)(O)N1
0, 7, 9, 10, 12, 24, 25